Calculated relative energies of isomers, eV (electronic energies, gas phase; best shapes found; machine-learned potential, ±0.02 eV)

C[C@@H]1N[C@H](N)CO1 < NC1COCCN1 < C=CNC(N)CO
0.00, 0.15, 0.44

---

CCC(F)C(=O)CC=O < C[C@@H]1O/C(=C/F)C[C@H]1O < CCO/C(=C/F)CC=O
0.00, 0.54, 1.01

---

C/C=C(O)\C=C(/F)C(C)C#N < C/C=C(/O)[C@@H]1C[C@@H](C#N)[C@H]1F < CC(C#N)/C(F)=C/C1(O)CC1
0.00, 0.18, 0.58

---

NSC1=CCNC1CO < NSC1=CCOCC1N < C=C[C@@H](SN)[C@H](N)C=O < N=[S+][C-]1CCOCC1N < NSC1=CCO[CH-]C1[NH3+]
0.00, 0.02, 0.22, 0.80, 2.97

---

CC1=NCC1(C)F < C=N/C(C)=C(\C)F < C=C1NCC1(C)F
0.00, 0.08, 0.24

---

C/C=C(\O)CCC#N < C/C=C(/O)CCC#N < C=C1NC(C)C(=C)O1 < C=C=NC(C)C(C)=O < C=C=NC(C)C(=C)O < C#CN1[C@@H](C)[C@@]1(C)O
0.00, 0.06, 0.57, 0.87, 1.31, 2.39